Lowest calculated barriers found (electronic energies, gas phase; relative to separate molecules; from a machine-learned potential)

Start: C=C=CNCN.O=C=C1NCN1
→ C=C(/C=[NH+]\CN)C([O-])=C1NCN1: Ea = 0.06 ± 0.04 eV, reaction energy -1.11 ± 0.09 eV